Isomers, calculated energies in kJ/mol (gas phase, no zero-point energy; best shapes found; ±3 kJ/mol)

| isomer | energy |
|---|---|
| CNC(=O)C(N)C(N)=O | 0 |
| CNC(=O)C(N)C(=N)O | 69 |
| CN1C(=O)[C@H](N)[C@@]1(N)O | 129 |
| CNC(=O)[C@H]1N[C@]1(N)O | 162 |

---

| isomer | energy |
|---|---|
| CCC(=O)N(C)COC | 0 |
| C/C=C(\O)N(C)COC | 97 |
| C/C=C(\[O-])[NH+](C)COC | 164 |
| C/[C-]=C(\O)[NH+](C)COC | 385 |